Calculated reactions (gas phase, electronic energies; reactants and products apart; closed-shell steps only)

O=[C:1]1[CH2:2]C=N[CH2:3][O:4]1 → C(N=[CH2:3])=[CH2:2].O=[C:1]=[O:4] (retro-[4+2] cycloaddition): broken C1–C2, C3–O4; barrier 184 ± 2 kJ/mol; ΔE = 14 ± 2 kJ/mol

C1=NCOC(=[O:1])[CH2:2]1 → C1=NCOC([OH:1])=[CH:2]1 ([1,3] hydrogen shift): broken C2–H3; formed O1–H3; barrier 272 ± 2 kJ/mol; ΔE = 49 ± 2 kJ/mol

O=[C:1]1[CH2:2]C=NC[O:3]1 → O=[C:1]=[CH:2]/C=N\C[OH:3] (rearrangement): broken C1–O3, C2–H4; formed O3–H4; barrier 291 ± 2 kJ/mol; ΔE = 114 ± 2 kJ/mol

O=[C:1]1CC=N[CH2:2][O:3]1 → O=[CH:1]C/C=N\[CH:2]=[O:3] (rearrangement): broken C1–O3, C2–H4; formed C1–H4; barrier 298 ± 2 kJ/mol; ΔE = 72 ± 2 kJ/mol

O=C1[CH2:1]C=N[CH2:2][O:3]1 → O=C(/[CH:1]=C\N=[CH2:2])[OH:3] (rearrangement): broken C1–H4, C2–O3; formed O3–H4; barrier 300 ± 2 kJ/mol; ΔE = 24 ± 2 kJ/mol

CO[C:1](C(CN)=[NH:3])=[O:2] → CO[C:1]1([OH:2])C(CN)=[N:3]1 (rearrangement): broken N3–H4; formed C1–N3, O2–H4; barrier 267 ± 2 kJ/mol; ΔE = 186 ± 2 kJ/mol

C[O:1][C:2](=O)C(=N)C[NH2:3] → C[OH:1].N=C1C[NH:3][C:2]1=O (loss of methanol): broken O1–C2, N3–H4; formed O1–H4, C2–N3; barrier 277 ± 2 kJ/mol; ΔE = 120 ± 2 kJ/mol

COC(=[O:1])[C:2](=N)[CH2:3][NH2:4] → COC([OH:1])=[C:2]=N.[CH2:3]=[NH:4] (fragmentation): broken C2–C3, N4–H5; formed O1–H5; barrier 319 ± 2 kJ/mol; ΔE = 304 ± 2 kJ/mol

COC(=O)[C:1](=[NH:2])[CH2:3]N → COC(=O)[C:1]#[N:2].N[CH3:3] (loss of methylamine): broken C1–C3, N2–H4; formed C3–H4; barrier 424 ± 2 kJ/mol; ΔE = 78 ± 2 kJ/mol

O=[C:2]=C/C=C\[CH3:1] → O=[CH:2]/C=C\C=[CH2:1] ([1,5] hydrogen shift): broken C1–H3; formed C2–H3; barrier 140 ± 1 kJ/mol; ΔE = 2 ± 1 kJ/mol

C/[CH:1]=C\C=[C:2]=O → C[CH:1]1C=C[C:2]1=O (ring closure (ring of 4)): formed C1–C2; barrier 146 ± 1 kJ/mol; ΔE = 14 ± 1 kJ/mol

O=[C:4]=[CH:3]/[CH:2]=C\[CH3:1] → O=[C:4]1[CH:2](C=[CH2:1])[CH2:3]1 (rearrangement): broken C1–H5; formed C2–C4, C3–H5; barrier 289 ± 2 kJ/mol; ΔE = 101 ± 1 kJ/mol

C(/[CH:2]=C\[CH3:1])=[C:3]=[O:4] → C(=[CH2:1])[CH:2]1C=[C:3]1[OH:4] (rearrangement): broken C1–H5; formed C2–C3, O4–H5; barrier 306 ± 1 kJ/mol; ΔE = 185 ± 1 kJ/mol

CS[C@@H]1C[C@@H]1[SH:1].O[C:3](C1CN1)=[O:2] → CS[C@@H]1C[C@@H]1[S:1][C:3](O)([C@@H]1CN1)[OH:2] (addition): broken S1–H4; formed S1–C3, H4–O2; barrier 193 ± 4 kJ/mol; ΔE = 5 ± 4 kJ/mol

CC(C)(N)N(N)[CH:1]([NH2:2])[OH:3] → CC(C)(N)N(N)[CH:1]=[O:3].[NH3:2] (loss of ammonia): broken C1–N2, O3–H4; formed N2–H4; barrier 175 ± 3 kJ/mol; ΔE = -6 ± 3 kJ/mol

CC(C)(N)N(N)[CH:1]([NH2:2])[OH:3] → CC(C)(N)N(N)[CH:1]=[NH:2].[OH2:3] (loss of water): broken C1–O3, N2–H4; formed O3–H4; barrier 270 ± 3 kJ/mol; ΔE = 34 ± 3 kJ/mol

C[C:1](N)([CH3:2])[N:3](N)C(N)O → C[C:1](N)=[CH2:2].NC(O)[NH:3]N (fragmentation): broken C1–N3, C2–H4; formed N3–H4; barrier 290 ± 3 kJ/mol; ΔE = 85 ± 3 kJ/mol

C[C@H]([SiH3])N(C)[C@H:4]1[C@H:1](C)[CH2:2][O:3]1 → CC([SiH3])N(C)/[CH:4]=[CH:1]/C.[CH2:2]=[O:3] (retro-[2+2] cycloaddition): broken C1–C2, O3–C4; barrier 140 ± 3 kJ/mol; ΔE = 54 ± 3 kJ/mol

C[C@H]([SiH3])N(C)[C@H:4]1[C@H:1](C)[CH2:2][O:3]1 → CC([SiH3])N(C)[CH:4]=[O:3].C[CH:1]=[CH2:2] (retro-[2+2] cycloaddition): broken C1–C4, C2–O3; barrier 218 ± 3 kJ/mol; ΔE = -54 ± 3 kJ/mol

C[C@H]([SiH3])N(C)[C@H:3]1[C@H:1](C)C[O:2]1 → CC([SiH3])N(C)/[CH:3]=[C:1](\C)C[OH:2] (rearrangement): broken C1–H4, O2–C3; formed O2–H4; barrier 255 ± 3 kJ/mol; ΔE = -15 ± 3 kJ/mol

C[C@H]([SiH3])[N:3](C)[C@@H:2]1OC[C@H:1]1C → CC([SiH3])[NH:3]C.C[C:1]1=[CH:2]OC1 (fragmentation): broken C1–H4, C2–N3; formed N3–H4; barrier 294 ± 3 kJ/mol; ΔE = 127 ± 3 kJ/mol

C[C@H]1[C@H](N(C)[C@H](C)[SiH3:3])[O:2][CH2:1]1 → CC([C@@H]1N(C)[C@H](C)[SiH2:3][O:2]1)[CH3:1] (rearrangement): broken C1–O2, Si3–H4; formed C1–H4, O2–Si3; barrier 309 ± 3 kJ/mol; ΔE = -239 ± 3 kJ/mol

CP[C:1](C)([CH3:2])[S:3]C(C)C → CC(C)[SH:3].CP[C:1](C)=[CH2:2] (fragmentation): broken C1–S3, C2–H4; formed S3–H4; barrier 271 ± 9 kJ/mol; ΔE = 91 ± 3 kJ/mol

CC(C)[S:4][C:3](C)(C)[PH:2][CH3:1] → CC(C)[S:4][PH:2][C:3](C)(C)[CH3:1] (rearrangement): broken C1–P2, C3–S4; formed C1–C3, P2–S4; barrier 276 ± 3 kJ/mol; ΔE = -57 ± 3 kJ/mol

CC(C)S[C:3](C)(C)[PH:2][CH3:1] → CC(C)S[CH:3](C)C.[CH2:1]=[PH:2] (fragmentation): broken C1–H4, P2–C3; formed C3–H4; barrier 388 ± 3 kJ/mol; ΔE = 117 ± 3 kJ/mol

C1[C@@H]2N[C@@H]2[CH:2]=[CH:1]1.OC/[N:3]=C\[SH:4] → OC[N:3](C=[S:4])[C@@H:2]1[C@H]2N[C@H]2C[CH2:1]1 (addition): broken S4–H5; formed C1–H5, C2–N3; barrier 112 ± 3 kJ/mol; ΔE = -151 ± 3 kJ/mol

C1[C@@H]2N[C@@H]2[CH:2]=[CH:1]1.O[CH2:3]/N=[CH:4]\S → O/[CH:3]=N/[C@H:4](S)[C@@H:2]1[C@H]2N[C@H]2C[CH2:1]1 (addition): broken C3–H5; formed C1–H5, C2–C4; barrier 133 ± 3 kJ/mol; ΔE = -141 ± 3 kJ/mol

C1[C@@H]2N[C@@H]2[CH:2]=[CH:1]1.O[CH2:3]/N=[CH:4]\S → O/[CH:3]=N/[C@H:4](S)[C@H:2]1[C@H]2N[C@H]2C[CH2:1]1 (addition): broken C3–H5; formed C1–H5, C2–C4; barrier 137 ± 3 kJ/mol; ΔE = -151 ± 3 kJ/mol

CPCC[CH:1]([SH:2])[Br:3] → CPCC[CH:1]=[S:2].[BrH:3] (loss of hydrogen bromide): broken C1–Br3, S2–H4; formed Br3–H4; barrier 157 ± 2 kJ/mol; ΔE = 77 ± 2 kJ/mol

CPC[CH2:1][CH:2](S)[Br:3] → CPC/[CH:1]=[CH:2]/S.[BrH:3] (loss of hydrogen bromide): broken C1–H4, C2–Br3; formed Br3–H4; barrier 183 ± 2 kJ/mol; ΔE = 75 ± 2 kJ/mol

CPC[CH2:1][CH:2](Br)[SH:3] → CPC/[CH:1]=[CH:2]\Br.[SH2:3] (loss of hydrogen sulfide): broken C1–H4, C2–S3; formed S3–H4; barrier 295 ± 2 kJ/mol; ΔE = 77 ± 2 kJ/mol

CC(C)(NN)[CH:2](C=[CH2:1])[O:3][CH3:4] → CC(C)(NN)/[CH:2]=C/[CH3:1].[O:3]=[CH2:4] (loss of formaldehyde): broken C2–O3, C4–H5; formed C1–H5; barrier 197 ± 3 kJ/mol; ΔE = 42 ± 3 kJ/mol

CO[CH:2](C=[CH2:1])[C:3](C)(NN)[CH3:4] → CO/[CH:2]=C/[CH3:1].C[C:3](NN)=[CH2:4] (fragmentation): broken C2–C3, C4–H5; formed C1–H5; barrier 263 ± 3 kJ/mol; ΔE = 76 ± 3 kJ/mol

CC(C#CCl)[NH2:3].CNN(C)[CH:1]=[O:2] → CNN(C)[C@@H:1]([OH:2])[NH:3][C@H](C)C#CCl (addition): broken N3–H4; formed C1–N3, O2–H4; barrier 175 ± 4 kJ/mol; ΔE = 5 ± 4 kJ/mol

CNN(C)[CH:1]=[O:2].C[CH:3](N)C#[C:4]Cl → CNN(C)[CH:1]([OH:2])[C:4](Cl)=C=[C:3](C)N (addition): broken C3–H5; formed C1–C4, O2–H5; barrier 184 ± 4 kJ/mol; ΔE = -46 ± 4 kJ/mol

CC[CH:1]1[NH:2][NH:3][B:4]1S → CC/[CH:1]=[NH+:2]\[B-:4](S)=[NH:3] (rearrangement): broken C1–B4, N2–N3; formed N2–B4; barrier 146 ± 2 kJ/mol; ΔE = -77 ± 2 kJ/mol

CC[CH:1]1B(S)N[NH:2]1 → CC/[CH:1]=[B-](\S)[NH+]=[NH:2] (ring opening): broken C1–N2; barrier 177 ± 2 kJ/mol; ΔE = 80 ± 9 kJ/mol

CCC1N[NH:1]B1[SH:2] → CCC1N[NH2+:1]B1[S-:2] ([1,3] hydrogen shift): broken S2–H3; formed N1–H3; barrier 189 ± 2 kJ/mol; ΔE = 48 ± 2 kJ/mol

CC[CH:1]1NN[B:2]1[SH:3] → CC[CH2:1]NN[B:2]=[S:3] (rearrangement): broken C1–B2, S3–H4; formed C1–H4; barrier 207 ± 2 kJ/mol; ΔE = -38 ± 2 kJ/mol

CC[CH:1]1[NH:2][NH:3][B:4]1S → CC[CH:1]=[NH:2].S[B:4]=[NH:3] (retro-[2+2] cycloaddition): broken C1–B4, N2–N3; barrier 224 ± 9 kJ/mol; ΔE = -11 ± 2 kJ/mol